Easiest reactions found, calculated (gas phase, electronic energies; products apart; closed-shell steps only; machine-learned potential, ±0.7 kcal/mol)

Reactant: C#CCC(CC#CC)CC=O
Product: CC#CCC1C=C=COCC1
Barrier: 60.8 kcal/mol
Reaction energy: 15.6 kcal/mol

Reactant: C#CCC(CC#CC)CC=O
Product: C#C/C=C/CC=O.C=C=CC
Barrier: 61.0 kcal/mol
Reaction energy: 27.7 kcal/mol

Reactant: NCCC(CC=O)C(N)=O
Product: N=C(O)C(CC=O)CCN
Barrier: 47.3 kcal/mol
Reaction energy: 12.5 kcal/mol

Reactant: NCCC(CC=O)C(N)=O
Product: N[C@@]1(O)NCC[C@@H]1CC=O
Barrier: 47.6 kcal/mol
Reaction energy: 9.4 kcal/mol

Reactant: NCCC(CC=O)C(N)=O
Product: N.O=CCC1CCNC1=O
Barrier: 51.3 kcal/mol
Reaction energy: 2.8 kcal/mol

Reactant: NCCC(CC=O)C(N)=O
Product: N=C1O[C@@H](O)C[C@@H]1CCN
Barrier: 54.5 kcal/mol
Reaction energy: 8.3 kcal/mol

Reactant: NCCC(CC=O)C(N)=O
Product: NCCC(/C=C/O)C(N)=O
Barrier: 73.8 kcal/mol
Reaction energy: 11.5 kcal/mol

Reactant: NCCC(CC=O)C(N)=O
Product: N.NCCC(=C=O)CC=O
Barrier: 77.7 kcal/mol
Reaction energy: 41.5 kcal/mol

Reactant: NCCC(CC=O)C(N)=O
Product: N=C=O.NCCCCC=O
Barrier: 87.0 kcal/mol
Reaction energy: 18.8 kcal/mol